Calculated reactions, lowest barriers found (gas phase, electronic energies; relative to separate molecules; machine-learned potential)

reaction, barrier, reaction energy (kcal/mol)
C=CC(=C)OC.O=S=O >> COC1=CCOS(=O)C1  15.6 ± 0.7  -3.2 ± 0.7
C=CC(=C)OC.O=S=O >> COC1=CCS(=O)OC1  23.6 ± 0.7  -2.8 ± 0.7
C=CC(=C)OC.O=S=O >> C=CC1(OC)CS(=O)O1  29.2 ± 0.7  7.7 ± 0.6
C=CC(=C)OC.O=S=O >> C=C=C(CS(=O)O)OC  34.7 ± 0.6  22.4 ± 0.6
C=CC(=C)OC.O=S=O >> C=C/C(=C\S(=O)O)OC  52.1 ± 0.6  7.7 ± 0.6
CC(=O)O.O=S=O >> CC(=O)OS(=O)O  9.1 ± 0.5  5.8 ± 0.5
CC(=O)O.O=S=O >> C=C(O)OS(=O)O  36.8 ± 0.5  30.9 ± 0.5
CC(=O)O.O=S=O >> O=C(O)CS(=O)O  69.3 ± 0.5  6.3 ± 0.5
B.O=S=O >> BO[SH]=O  -1.0 ± 0.3  -26.1 ± 0.3
B.O=S=O >> BOSO  24.2 ± 0.3  -28.7 ± 0.3
C1=CCC=C1.O=S=O >> O=S1OC2C=CC1C2  16.6 ± 0.6  5.8 ± 0.6
C1=CCC=C1.O=S=O >> O=S(O)C1C=CC=C1  26.1 ± 0.6  4.2 ± 0.6
C1=CCC=C1.O=S=O >> O=[SH]OC1C=CC=C1  47.6 ± 0.6  26.1 ± 0.6
CNC.O=S=O >> CN(C)S(=O)O  19.5 ± 0.4  -1.3 ± 0.4
CNC.O=S=O >> CNS(=O)OC  57.8 ± 0.5  6.1 ± 0.4
CNC.O=S=O >> CNS(C)(=O)=O  66.5 ± 0.4  -11.2 ± 0.4
CNC.O=S=O >> CNCS(=O)O  72.3 ± 0.5  0.6 ± 0.4
CBC.O=S=O >> CB(C)O[SH]=O  3.6 ± 0.4  -26.3 ± 0.4
CBC.O=S=O >> CBOS(C)=O  16.0 ± 0.4  -25.4 ± 0.4
CBC.O=S=O >> C[B-](C)=S(=O)=[OH+]  44.3 ± 0.4  -0.5 ± 0.4
CBC.O=S=O >> C[B-]1(C)[OH+]S1=O  61.9 ± 0.5  -6.0 ± 0.4
CBC.O=S=O >> CBCS(=O)O  62.5 ± 0.4  5.0 ± 0.4
O=CO.O=S=O >> O=COS(=O)O  10.9 ± 0.4  7.1 ± 0.4
O=CO.O=S=O >> O=[SH]OC(=O)O  69.5 ± 0.4  11.9 ± 0.4
NN.O=S=O >> NNS(=O)O  20.5 ± 0.4  -0.4 ± 0.4